[2+2] cycloaddition, calculated barrier and reaction energy (gas phase, no zero-point energy; relative to separate molecules; closed-shell steps only; from a machine-learned potential, ±0.7 kcal/mol)

(barrier, reaction energy; kcal/mol)
- C/C=C/NCC.S=CBr → CCN[C@@H]1S[C@@H](Br)[C@H]1C: 8.9, -26.0
- C=CC=C.COS(C)(=O)=O → C=CC1COS1(C)(=O)OC: 65.3, 38.7
- COS(C)(=O)=O.O=CO → COS1(C)(=O)OC(O)O1: 43.5, 41.7
- C1=CNCN=1.C=C=C1CNS1 → C=C1[C@@H]2NCN=C2[C@]12CNS2: -2.7, -71.6